Computed reactions, easiest found (electronic energies, gas phase; products apart; closed-shell steps only)

Reactant: C[C@H]1CN[C@](C)(CN)O1
Product: C/C(CN)=N\CC(C)O
Barrier: 226 ± 3 kJ/mol
Reaction energy: 36 ± 3 kJ/mol

Reactant: C[C@H]1CN[C@](C)(CN)O1
Product: C/C(CN)=N/CC(C)O
Barrier: 258 ± 3 kJ/mol
Reaction energy: 48 ± 3 kJ/mol

Reactant: C[C@H]1CN[C@](C)(CN)O1
Product: C=C(CN)OC(C)CN
Barrier: 300 ± 3 kJ/mol
Reaction energy: 100 ± 3 kJ/mol

Reactant: C[C@H]1CN[C@](C)(CN)O1
Product: CC(=O)C/N=C(\C)CN.[H][H]
Barrier: 341 ± 3 kJ/mol
Reaction energy: 143 ± 3 kJ/mol

Reactant: C[C@H]1CN[C@](C)(CN)O1
Product: C/C=C/NC(C)(O)CN
Barrier: 351 ± 3 kJ/mol
Reaction energy: 44 ± 3 kJ/mol

Reactant: C[C@H]1CN[C@](C)(CN)O1
Product: C.CC1CN=C(CN)O1
Barrier: 387 ± 3 kJ/mol
Reaction energy: 32 ± 3 kJ/mol

Reactant: C[C@H]1CN[C@](C)(CN)O1
Product: CC1=NCC(C)O1.CN
Barrier: 394 ± 3 kJ/mol
Reaction energy: 46 ± 3 kJ/mol


Reactant: COC(=O)c1ccc([Si](C)(C)C)[nH]1
Product: COC(=O)C1C=CC([Si](C)(C)C)=N1
Barrier: 239 ± 4 kJ/mol
Reaction energy: 113 ± 4 kJ/mol


Reactant: C#C[C@](C)(OC)[C@H](N)C(=O)O
Product: C=C=C(C)C(N)C(=O)O.C=O
Barrier: 192 ± 3 kJ/mol
Reaction energy: 27 ± 3 kJ/mol

Reactant: C#C[C@](C)(OC)[C@H](N)C(=O)O
Product: C=C=C(C)OC.[NH2+]=CC(=O)[O-]
Barrier: 222 ± 3 kJ/mol
Reaction energy: 149 ± 3 kJ/mol

Reactant: C#C[C@](C)(OC)[C@H](N)C(=O)O
Product: C=C1OC(=O)[C@@H](N)[C@@]1(C)OC
Barrier: 250 ± 3 kJ/mol
Reaction energy: -114 ± 3 kJ/mol

Reactant: C#C[C@](C)(OC)[C@H](N)C(=O)O
Product: C[O+]1[C-]2COC(=O)[C@@H](N)[C@]21C
Barrier: 333 ± 3 kJ/mol
Reaction energy: 197 ± 3 kJ/mol

Reactant: C#C[C@](C)(OC)[C@H](N)C(=O)O
Product: C#C[C-](C)[OH+]C.N=CC(=O)O
Barrier: 368 ± 3 kJ/mol
Reaction energy: 399 ± 3 kJ/mol

Reactant: C#C[C@](C)(OC)[C@H](N)C(=O)O
Product: COC1(C)C=COC(O)=C1N
Barrier: 381 ± 3 kJ/mol
Reaction energy: -46 ± 3 kJ/mol

Reactant: C#C[C@](C)(OC)[C@H](N)C(=O)O
Product: C=C1N[C@H](C(=O)O)[C@@]1(C)OC
Barrier: 382 ± 9 kJ/mol
Reaction energy: -60 ± 3 kJ/mol


Reactant: CC(=C=C(C)CS)CO
Product: C=S.CC#CC(C)CO
Barrier: 184 ± 3 kJ/mol
Reaction energy: 116 ± 3 kJ/mol

Reactant: CC(=C=C(C)CS)CO
Product: C=O.CC#CC(C)CS
Barrier: 188 ± 3 kJ/mol
Reaction energy: 87 ± 3 kJ/mol

Reactant: CC(=C=C(C)CS)CO
Product: C/C(=C\C1(C)CO1)CS
Barrier: 282 ± 3 kJ/mol
Reaction energy: -3 ± 3 kJ/mol

Reactant: CC(=C=C(C)CS)CO
Product: C/C(=C/C1(C)CO1)CS
Barrier: 285 ± 3 kJ/mol
Reaction energy: -7 ± 3 kJ/mol

Reactant: CC(=C=C(C)CS)CO
Product: CC1=C(C(C)CS)OC1
Barrier: 327 ± 3 kJ/mol
Reaction energy: 5 ± 3 kJ/mol

Reactant: CC(=C=C(C)CS)CO
Product: C=S.CC=C=C(C)CO
Barrier: 339 ± 3 kJ/mol
Reaction energy: 125 ± 3 kJ/mol

Reactant: CC(=C=C(C)CS)CO
Product: C=O.CC=C=C(C)CS
Barrier: 373 ± 3 kJ/mol
Reaction energy: 89 ± 3 kJ/mol


Reactant: C=C(C)c1ccc(C#CC)[nH]1
Product: CC#CC1=NC(=C(C)C)C=C1
Barrier: 211 ± 3 kJ/mol
Reaction energy: 37 ± 3 kJ/mol


Reactant: CBNC/C(N)=C\C
Product: CBN1CC1(N)CC
Barrier: 248 ± 2 kJ/mol
Reaction energy: 78 ± 2 kJ/mol

Reactant: CBNC/C(N)=C\C
Product: CBNCC(=N)CC
Barrier: 279 ± 2 kJ/mol
Reaction energy: -17 ± 2 kJ/mol

Reactant: CBNC/C(N)=C\C
Product: C=CC(=C)N.CBN
Barrier: 318 ± 2 kJ/mol
Reaction energy: 60 ± 2 kJ/mol

Reactant: CBNC/C(N)=C\C
Product: CBNC/C([NH3+])=[C-]\C
Barrier: 318 ± 2 kJ/mol
Reaction energy: 281 ± 2 kJ/mol